Computed reactions, easiest found (gas phase, electronic energies; relative to separate molecules; products apart, ions in contact; closed-shell steps only; machine-learned potential)

Reactions of CN[S+](CC=O)[BH-]1C(F)C2NC12
- CN[S+](CC=O)[BH-]1C(F)C1C=N: activation energy 2.40 ± 0.09 eV; ΔE -0.26 ± 0.04 eV

* * *

Reactions of CC1(CS(C)(=O)=O)C[NH2+]1
- CC1(N)C[O+]=S(C)(=O)C1: activation energy 1.29 ± 0.03 eV; ΔE 0.27 ± 0.03 eV
- CC1(CN)CS(C)(=O)=[O+]1: activation energy 1.37 ± 0.03 eV; ΔE 0.92 ± 0.03 eV
- C=N.C[CH+]CS(C)(=O)=O: activation energy 5.11 ± 0.09 eV; ΔE 2.49 ± 0.03 eV

* * *

Reactions of CS[C@@H](F)C1=C[C@@H](C)CN1
- C=S.CC1CN/C(=C\F)C1: activation energy 1.80 ± 0.03 eV; ΔE 1.23 ± 0.03 eV

* * *

Reactions of C[C@@H](N)/C(=C/N)[C@@H](N)O
- CC(N)/C(C=O)=C/N.N: activation energy 1.76 ± 0.03 eV; ΔE 0.16 ± 0.03 eV

* * *

Reactions of CC1=CO/C(=C\S)OC1
- C=C(C)[C@@H]1OC(=O)[C@H]1S: activation energy 1.73 ± 0.03 eV; ΔE -0.75 ± 0.03 eV
- CC1=COC(=O)C(S)C1: activation energy 3.06 ± 0.09 eV; ΔE -1.40 ± 0.03 eV
- CC1=CO[C@@]2(CS)O[C@@H]12: activation energy 3.33 ± 0.09 eV; ΔE 0.06 ± 0.03 eV
- C=C1CO[C@@]2(CS)O[C@@H]12: activation energy 3.41 ± 0.03 eV; ΔE 0.23 ± 0.03 eV

* * *

Reactions of CNCN=O.CP(Cl)NS
- CNC[NH+]([O-])SNP(C)Cl: activation energy 0.95 ± 0.09 eV; ΔE -0.40 ± 0.03 eV
- CNC[NH+]=O.CP(Cl)N[S-]: activation energy 1.01 ± 0.09 eV; ΔE 0.49 ± 0.09 eV
- CNCN(O)SNP(C)Cl: activation energy 1.56 ± 0.03 eV; ΔE -1.07 ± 0.03 eV

* * *

Reactions of O[C@@]1(S)C[C@@H]1Cl
- C=CC(O)=S.Cl: activation energy 1.55 ± 0.02 eV; ΔE -0.47 ± 0.02 eV
- O.S=C1CC1Cl: activation energy 2.05 ± 0.02 eV; ΔE 0.94 ± 0.02 eV
- O=C1CC1Cl.S: activation energy 2.48 ± 0.02 eV; ΔE 1.10 ± 0.02 eV

* * *

Reactions of C=C(COC)C(C)Cl
- C=C(C)C(C)Cl.C=O: activation energy 2.15 ± 0.03 eV; ΔE 0.31 ± 0.02 eV
- CO[C@@H]1C[C@@H]1[C@H](C)Cl: activation energy 3.38 ± 0.02 eV; ΔE 0.23 ± 0.02 eV
- C.C=C(C=O)C(C)Cl: activation energy 3.91 ± 0.09 eV; ΔE -0.20 ± 0.02 eV

* * *

Reactions of C/C=C(/C=C(\C)CC)CCO
- C=C(/C=C(\CC)CCO)CC: activation energy 1.67 ± 0.02 eV; ΔE 0.04 ± 0.02 eV
- CC[C@@]1(C)C=C(CCO)[C@@H]1C: activation energy 1.79 ± 0.02 eV; ΔE 0.24 ± 0.02 eV
- C=C(/C=C(\C)CC)CC.C=O: activation energy 1.89 ± 0.02 eV; ΔE 0.84 ± 0.02 eV
- C/C=C1\CCOC(C)(CC)C1: activation energy 2.89 ± 0.02 eV; ΔE -0.62 ± 0.02 eV
- C/C=C(C)/C=C(\C)CC.C=O: activation energy 3.96 ± 0.02 eV; ΔE 0.80 ± 0.02 eV

* * *

Reactions of C[C@]1(O)C[C@H](Br)C1
- Br.C=CCC(C)=O: activation energy 2.30 ± 0.02 eV; ΔE 0.27 ± 0.02 eV
- CC(=O)CC(C)Br: activation energy 3.26 ± 0.02 eV; ΔE -0.77 ± 0.02 eV
- C.O=C1CC(Br)C1: activation energy 3.95 ± 0.02 eV; ΔE 0.44 ± 0.02 eV

* * *

Reactions of C=CC(N)N1CS1
- C=CC(N)[N+](=C)[S-]: activation energy 1.37 ± 0.02 eV; ΔE 0.01 ± 0.02 eV
- C=CC(N)/N=C\S: activation energy 1.94 ± 0.09 eV; ΔE -0.77 ± 0.02 eV

* * *

Reactions of CC(=N)[C@@]1(C)C[C@H]1F
- C=CC(C)(F)C(C)=N: activation energy 2.63 ± 0.09 eV; ΔE -0.46 ± 0.02 eV
- C=C(CCF)C(C)=N: activation energy 2.66 ± 0.02 eV; ΔE -0.47 ± 0.02 eV
- C=C(N)[C@@]1(C)C[C@H]1F: activation energy 2.90 ± 0.02 eV; ΔE 0.15 ± 0.02 eV
- CC(=N)C1(C)C=C1.F: activation energy 3.43 ± 0.02 eV; ΔE 1.49 ± 0.02 eV
- CC#N.C[C@@H]1C[C@H]1F: activation energy 4.09 ± 0.03 eV; ΔE 0.27 ± 0.02 eV
- C.C[C@]1(C#N)C[C@H]1F: activation energy 4.32 ± 0.03 eV; ΔE 0.24 ± 0.02 eV